Ring closure (ring of 4), calculated barrier (gas phase, electronic energies; closed-shell steps only; machine-learned potential, ±0.6 kcal/mol)

barrier in kcal/mol
C=C(C(F)=S)N(S)CBr>>FC1=C(N(S)CBr)CS1  40
C=C(S)/N=C(/C)O>>CC1(O)CC(S)=N1  48
CC1CCC(=C=S)/C1=C/S>>C[C@H]1CCC2=C1[C@H](S)C2=S  36
C=C=C(ON=C)C(C)=N>>C=C1/C(=C(\C)[NH-])O[N+]1=C  59
O=C1C=CCC(F)C1>>F[C@H]1CC2=C[C@H](C1)O2  93
C/C=C(N)\C(O)=C/O>>C[C@H]1C(N)=C(O)[C@@H]1O  53